Easiest reactions found, calculated (gas phase, electronic energies; products apart; closed-shell steps only)

**[BH3-]/[NH+]=C/C=C**
1. BNCC=C; activation energy 1.22 ± 0.02 eV, reaction energy -1.12 ± 0.02 eV  ([1,3] hydrogen shift)
2. BN/C=C\C; activation energy 1.84 ± 0.02 eV, reaction energy -1.35 ± 0.02 eV  ([1,5] hydrogen shift)
3. BN=CC=C.[H][H]; activation energy 2.08 ± 0.02 eV, reaction energy 1.12 ± 0.02 eV  (loss of hydrogen)
4. C=CC1[BH2-][NH2+]1; activation energy 2.13 ± 0.02 eV, reaction energy -0.10 ± 0.02 eV
5. [BH3-][NH+]1C=CC1; activation energy 2.31 ± 0.02 eV, reaction energy 0.91 ± 0.02 eV  (ring closure (ring of 4))
6. BN/C=C/C; activation energy 2.62 ± 0.02 eV, reaction energy -1.37 ± 0.02 eV  ([1,5] hydrogen shift)
**C=CCC(=C)SCCl**
1. ClCSC1C=CCC1; activation energy 3.00 ± 0.02 eV, reaction energy -0.79 ± 0.02 eV
2. C#C.C=C(C)SCCl; activation energy 3.07 ± 0.02 eV, reaction energy 1.62 ± 0.02 eV  (loss of acetylene)
3. C#CSCCl.C=CC; activation energy 3.25 ± 0.03 eV, reaction energy 1.73 ± 0.02 eV  (loss of propene)
4. C=C1C[C@H](C)[C@H](Cl)S1; activation energy 3.47 ± 0.03 eV, reaction energy -1.09 ± 0.02 eV
5. C=C1CCCC(Cl)S1; activation energy 3.90 ± 0.02 eV, reaction energy -1.01 ± 0.02 eV
6. ClCSC1CC=CC1; activation energy 4.41 ± 0.03 eV, reaction energy -0.74 ± 0.02 eV
**CNCOCF**
1. C=NC.C=O.F; activation energy 1.49 ± 0.02 eV, reaction energy 1.29 ± 0.02 eV
2. C=O.CNCF; activation energy 3.16 ± 0.02 eV, reaction energy 0.65 ± 0.02 eV  (loss of formaldehyde)
3. CCNOCF; activation energy 4.85 ± 0.02 eV, reaction energy 1.18 ± 0.02 eV
**C=C(OCNC)C(C)C**
1. C=NC.CC(=O)C(C)C; activation energy 1.51 ± 0.03 eV, reaction energy 0.17 ± 0.03 eV
**C[C@H](N)[C@H](C)C[SiH3]**
1. C[C@@H]1C[SiH2]N[C@H]1C.[H][H]; activation energy 2.03 ± 0.02 eV, reaction energy -0.08 ± 0.02 eV  (loss of hydrogen)
2. CC(C)C(C)N[SiH3]; activation energy 2.57 ± 0.02 eV, reaction energy -0.54 ± 0.02 eV
3. C=CC(C)C[SiH3].N; activation energy 3.20 ± 0.02 eV, reaction energy 0.74 ± 0.02 eV  (loss of ammonia)
4. C/C=C(\C)C[SiH3].N; activation energy 3.24 ± 0.02 eV, reaction energy 0.58 ± 0.02 eV  (loss of ammonia)
5. C.CC(C=N)C[SiH3]; activation energy 3.78 ± 0.09 eV, reaction energy 0.70 ± 0.02 eV  (loss of methane)
6. CC=N.CCC[SiH3]; activation energy 4.38 ± 0.02 eV, reaction energy 0.83 ± 0.02 eV
**C=NCC(=C)CN**
1. C#N.C=C(C)CN; activation energy 1.94 ± 0.02 eV, reaction energy -0.02 ± 0.02 eV  (loss of hydrogen cyanide)
2. N/C=C1\CCNC1; activation energy 2.46 ± 0.02 eV, reaction energy -0.72 ± 0.02 eV
3. N/C=C1/CCNC1; activation energy 2.62 ± 0.09 eV, reaction energy -0.70 ± 0.02 eV
4. NCC1C=NCC1; activation energy 2.94 ± 0.02 eV, reaction energy -0.94 ± 0.02 eV
5. C#CCN.C=NC; activation energy 3.04 ± 0.02 eV, reaction energy 1.64 ± 0.02 eV